Calculated relative energies of isomers, kcal/mol (gas phase, electronic energies; best shapes found; machine-learned potential)

isomer,energy
C/C(N=N)=N\Cl,0.0
CC1=NNN1Cl,21.9 ± 0.4
CC1=N[NH+](Cl)[N-]1,42.9 ± 0.4
CC1=[N+](Cl)[N-]N1,46.0 ± 0.5

---

isomer,energy
C[C@@H]1O[C@](S)(CN)O[C@@H]1O,0.0
C[C@@H](C=O)O[C@](O)(S)CN,6.5 ± 0.7
C/C(=C\O)OC(O)(S)CN,17.7 ± 0.7

---

isomer,energy
CC1=CC(OP)C(O)=C1P,0.0
CC1=C(P)C[C@]2(O)O[C@]12P,10.6 ± 0.7
CC1=C(P)[C@@]2(O)O[C@H]2[C@H]1P,12.6 ± 0.7

---

isomer,energy
N=CC(O)(O)CCC(N)=O,0.0
CCC1(N)ONCC(=O)O1,37.2 ± 0.7
N[C@@]12CC[C@@](O)(CNO1)O2,42.3 ± 0.7
NC1(O)CCC(=O)CNO1,42.5 ± 0.7
N=C1CCC(O)(CNO)O1,42.9 ± 0.7
N=C1CCC(O)(O)CNO1,47.8 ± 0.7
NC1=CCC(O)(CNO)O1,53.6 ± 0.7
NC1(O)CCC(O)=CNO1,53.8 ± 0.7

---

isomer,energy
C=C(Cl)c1cc[nH]c1,0.0
C=C(Cl)C1=CCN=C1,15.2 ± 0.6
C=C(Cl)C1=CN=CC1,15.9 ± 0.6
ClC1=C2C=NCC2C1,42.9 ± 0.6

---

isomer,energy
O=CSC1(C=O)CN1,0.0
[C-]#[N+]C(C=O)SCO,7.1 ± 0.6
[C-]#[N+]/C(=C\O)SCO,7.5 ± 0.6
O[C@@H]1OCS[C@]12C=N2,16.2 ± 0.6
O=CC1(SCO)C=N1,20.3 ± 0.6

---

isomer,energy
c1csc(COCc2ccncc2)c1,0.0
S=C/C=C\C=C/OCc1ccncc1,28.9 ± 1.0
C1#[SH]=C(COCc2ccncc2)C=C1,84.5 ± 1.0

---

isomer,energy
CC(=O)COCc1ccncc1,0.0
O=CCCOCc1ccncc1,4.8 ± 0.8
OC/C=C\OCc1ccncc1,14.9 ± 0.8
c1cc(COCC2CO2)ccn1,28.0 ± 0.8
C1=CN=CCC=1COCC1CO1,102.5 ± 0.8

---

isomer,energy
CCC(C)(O)C=C=N,0.0
CCC(C)(O)C#CN,12.3 ± 0.6
CCC1(C)O/C1=C/N,15.8 ± 0.6

---

isomer,energy
CC1=N[C@@]2(N)N[C@@]2(C)C1,0.0
C=C/N=C(/N)NC(=C)C,3.1 ± 0.6
C=C=NC(=N)C(C)(C)N,15.1 ± 0.6
C=C=NC1(N)NC1(C)C,29.8 ± 0.6